[R]CC(=O)CC(O)S: computed barriers for 5 substituents R (electronic energies, gas phase; products apart; lowest routes found; from a machine-learned potential)

R = 4-chlorophenyl: O=C(Cc1ccc(Cl)cc1)CC(O)S → C=C(O)Cc1ccc(Cl)cc1.O=CS

| R | barrier (eV) | reaction energy (eV) |
|---|---|---|
| chloro | 1.58 ± 0.02 | 0.83 ± 0.02 |
| H | 1.60 ± 0.02 | 0.91 ± 0.02 |
| dimethylamino | 1.66 ± 0.03 | 0.74 ± 0.03 |
| 2-hydroxyethyl | 1.73 ± 0.03 | 0.90 ± 0.03 |
| 4-chlorophenyl | 1.78 ± 0.04 | 0.89 ± 0.04 |